[R]CS(=O)(=O)Cl with phosphine: computed barriers against R (gas phase, no zero-point energy; reactants and products apart; closed-shell steps only; lowest routes found)

R = difluoromethyl: O=S(=O)(Cl)CC(F)F.P → Cl.O=S(=O)(P)CC(F)F

R,barrier / kJ/mol,reaction energy / kJ/mol
methylthio,250 ± 3,-7 ± 2
silyl,266 ± 2,-14 ± 2
difluoromethyl,268 ± 9,-26 ± 3
allyl,268 ± 9,-12 ± 3
cyanomethyl,270 ± 3,-14 ± 3
aminomethyl,275 ± 9,-10 ± 2
methoxycarbonyl,281 ± 9,-27 ± 3
hydroxymethyl,286 ± 9,-12 ± 2
isopropenyl,293 ± 3,-11 ± 3